Easiest reactions found, calculated (electronic energies, gas phase; reactants and products apart; closed-shell steps only; machine-learned potential)

BC(=C)C#CO.NOC1(F)CC1
- BC(C)=C=C(O)[C@@H]1C[C@@]1(F)ON: Ea = 59.4 ± 2.2 kcal/mol, energy change -34.0 ± 0.8 kcal/mol
C=C/N=C(\CC)SCF
- C/C=N\C(=C\C)SCF: Ea = 40.8 ± 0.6 kcal/mol, energy change 2.9 ± 0.6 kcal/mol
- C=CN(CF)C(=S)CC: Ea = 57.7 ± 0.7 kcal/mol, energy change -6.9 ± 0.6 kcal/mol
- C.C=C=NC(=C)SCF: Ea = 87.7 ± 0.7 kcal/mol, energy change 32.1 ± 0.6 kcal/mol
- C=C.C=C/N=C/SCF: Ea = 89.6 ± 2.1 kcal/mol, energy change 29.3 ± 0.6 kcal/mol
- CC1CCC(SCF)=N1: Ea = 91.3 ± 0.7 kcal/mol, energy change -19.8 ± 0.6 kcal/mol
C=NCF.N=C1CN1S
- F/C=N\CNC1CN1S: Ea = 29.1 ± 0.6 kcal/mol, energy change -27.0 ± 0.6 kcal/mol
- NC1(C/N=C\F)CN1S: Ea = 36.1 ± 0.6 kcal/mol, energy change -35.9 ± 0.6 kcal/mol
- FCNCNC1=CN1S: Ea = 50.9 ± 0.6 kcal/mol, energy change 6.9 ± 0.6 kcal/mol
C=C1O[C@@](C)(F)C[C@H]1Cl
- C=C1OC(C)=CC1Cl.F: Ea = 55.5 ± 0.6 kcal/mol, energy change 17.4 ± 0.6 kcal/mol
- C=C1CC(Cl)C(=C)O1.F: Ea = 57.2 ± 0.6 kcal/mol, energy change 20.8 ± 0.6 kcal/mol
- C=C(F)CC(Cl)C(C)=O: Ea = 66.7 ± 0.6 kcal/mol, energy change 8.0 ± 0.6 kcal/mol
- C=C(F)CC(Cl)C(=C)O: Ea = 72.0 ± 0.6 kcal/mol, energy change 18.6 ± 0.6 kcal/mol
- C=C(F)C(Cl)CC(C)=O: Ea = 77.8 ± 0.6 kcal/mol, energy change 8.3 ± 0.6 kcal/mol
- C=C1C[C@H](Cl)[C@](C)(F)O1: Ea = 82.5 ± 0.7 kcal/mol, energy change -0.9 ± 0.6 kcal/mol
O=C1COON1
- O=[NH+]C(=O)C[O-]: Ea = 12.1 ± 2.0 kcal/mol, energy change 9.6 ± 2.1 kcal/mol
- C=O.O=C=[NH+][O-]: Ea = 18.1 ± 0.4 kcal/mol, energy change 13.4 ± 0.4 kcal/mol
- OC1=NOOC1: Ea = 57.1 ± 0.4 kcal/mol, energy change 1.5 ± 0.4 kcal/mol
CCC(S)SSC
- CCC=S.CSS: Ea = 46.6 ± 0.5 kcal/mol, energy change 23.3 ± 0.5 kcal/mol
- C/C=C/SSC.S: Ea = 64.3 ± 2.1 kcal/mol, energy change 19.6 ± 0.5 kcal/mol
- CCC(=S)S.CS: Ea = 71.6 ± 2.1 kcal/mol, energy change 19.3 ± 0.5 kcal/mol
- CC.CSSC=S: Ea = 77.6 ± 0.5 kcal/mol, energy change 17.0 ± 0.5 kcal/mol
C=C(C)C1=CNC1
- C=C(C)C(=C)C=N: Ea = 29.9 ± 0.5 kcal/mol, energy change -15.8 ± 0.5 kcal/mol
- CC1=C2CNC2C1: Ea = 55.6 ± 0.5 kcal/mol, energy change 35.1 ± 0.5 kcal/mol
- CC(C)=C1C=NC1: Ea = 81.8 ± 0.5 kcal/mol, energy change -5.7 ± 0.5 kcal/mol
C1SN=C2SC12.O=C(C1=NC1)C1=NS(=O)OO1
- O=S=N[C@@]1(C(=O)C2=NC2)OOC2=NSC[C@@H]2S1: Ea = 36.0 ± 1.3 kcal/mol, energy change -46.5 ± 1.2 kcal/mol
C1=NC23C=[PH]2N3S1.FCC1(S)NS1
- FCC(=S)NSPCc1ncsn1: Ea = 36.7 ± 0.9 kcal/mol, energy change -82.8 ± 0.9 kcal/mol
BOC(=S)CF
- FCC1=[S+][BH2-]O1: Ea = 4.2 ± 0.4 kcal/mol, energy change -3.6 ± 0.4 kcal/mol
- F[BH2-]OC1=[S+]C1: Ea = 16.2 ± 0.5 kcal/mol, energy change -1.4 ± 0.4 kcal/mol
- B=O.FCC=S: Ea = 45.1 ± 0.4 kcal/mol, energy change -0.7 ± 0.4 kcal/mol
- BO/C(S)=C\F: Ea = 60.2 ± 0.4 kcal/mol, energy change 9.2 ± 0.4 kcal/mol
C#C[C@@]1(OC)C[C@@H]1Cl
- C=C=C1CC1Cl.C=O: Ea = 55.3 ± 0.6 kcal/mol, energy change 17.2 ± 0.6 kcal/mol
- ClC1CC2=C1CCO2: Ea = 63.0 ± 0.6 kcal/mol, energy change -24.7 ± 0.6 kcal/mol
- ClC1CC2=C1OCC2: Ea = 64.8 ± 0.6 kcal/mol, energy change -22.7 ± 0.6 kcal/mol
- COC=C=C1CC1Cl: Ea = 74.0 ± 0.6 kcal/mol, energy change 6.1 ± 0.6 kcal/mol
- C#CC1(OC)C=C1.Cl: Ea = 81.6 ± 0.6 kcal/mol, energy change 37.4 ± 0.6 kcal/mol
- C=C=C(/C=C/Cl)OC: Ea = 82.1 ± 0.6 kcal/mol, energy change -12.4 ± 0.6 kcal/mol
CC(C)=C=C=S.CP1NC1(F)S
- CC(C)=C=C=S.CP1=NC=1F.S: Ea = 59.4 ± 2.2 kcal/mol, energy change 23.4 ± 0.9 kcal/mol